Computed reactions, easiest found (electronic energies, gas phase; products apart; ±0.6 kcal/mol)

From C=NC(C)(O[SiH3])OCl

| product | reaction energy (kcal/mol) | barrier (kcal/mol) |
|---|---|---|
| C=N[SiH3].CC(=O)OCl | +16.6 | 28.7 |
| C=NC(Cl)(OC)O[SiH3] | -30.4 | 49.7 |
| C=NC(=C)O[SiH3].OCl | +23.6 | 50.1 |
| C/C(OCl)=[N+](/C)[SiH2][O-] | -8.1 | 50.8 |


From CO[C@@](N)(O)[C@@H](C)Br

| product | reaction energy (kcal/mol) | barrier (kcal/mol) |
|---|---|---|
| CC(Br)C(N)=O.CO | -0.1 | 34.9 |
| COC(=O)C(C)Br.N | -2.1 | 36.8 |
| COC(=N)C(C)Br.O | +8.2 | 49.6 |
| CC(Br)C(=N)O.CO | +12.4 | 52.5 |
| Br.C=CC(N)(O)OC | +24.9 | 56.3 |
| CCBr.COC(N)=O | -8.9 | 67.0 |